Dissociation, calculated (gas phase, no zero-point energy; products in contact; closed-shell steps only)

(barrier, reaction energy; kJ/mol)
COCC(Cl)NN | COC/C=[NH+]\N.[Cl-] | 104 ± 2 | 100 ± 2
C=CC(C)(N)SC(=O)Br | C=CC(C)=[NH2+].[O-]C(=S)Br | 93 ± 3 | 47 ± 3
CNNP(CO)C(C)C | C=[OH+].CNN[P-]C(C)C | 270 ± 9 | 258 ± 9
N[C@H](Br)[C@@H]1CCO1 | [Br-].[NH2+]=CC1CCO1 | 77 ± 2 | 52 ± 2